Lowest calculated barriers found (gas phase, no zero-point energy; closed-shell steps only; from a machine-learned potential, ±0.6 kcal/mol)

Start: C=CC[C@H]1CC[C@H](C(=O)OC)C1=O

| product | barrier (kcal/mol) | reaction energy (kcal/mol) | kind |
|---|---|---|---|
| C=CC/C=C/CC(C=O)C(=O)OC | 89.2 | 25.1 |  |